Lowest calculated barriers found (gas phase, electronic energies; products apart; ±3 kJ/mol)

**N/C=C/C/C=C(\Br)OCO**

| product | barrier (kJ/mol) | reaction energy (kJ/mol) | kind |
|---|---|---|---|
| C=O.N/C=C/CCC(=O)Br | 123 | -23 | loss of formaldehyde |
| C=O.N/C=C/C/C=C(/O)Br | 207 | 64 | loss of formaldehyde |
| [NH3+]/C=[C-]/C/C=C(\Br)OCO | 306 | 286 | [1,3] hydrogen shift |
| N/C=C/C/C=C/OC(O)Br | 315 | -13 |  |
| NC/C=C/C=C(\Br)OCO | 324 | 7 | [1,3] hydrogen shift |